Calculated relative energies of isomers, kJ/mol (electronic energies, gas phase; best shapes found; machine-learned potential, ±1.8 kJ/mol)

N/C=C\NC=S < N[C@@H]1S[C@@H]2N[C@H]12 < N[C@H](S)[C@@H]1C=N1 < N=CSC1[CH-][NH2+]1
0, 111, 149, 310